[R]C#C with 1-methoxybutadiene ([4+2] cycloaddition): calculated barriers for 6 substituents R (electronic energies, gas phase; relative to separate molecules; lowest routes found; ±0.6 kcal/mol)

R = bromo: C#CBr.C=C/C=C/OC → COC1C=CCC=C1Br

| R | barrier (kcal/mol) | reaction energy (kcal/mol) |
|---|---|---|
| carboxy | 17 | -62 |
| dimethylphosphino | 21 | -51 |
| bromo | 23 | -62 |
| acetoxy | 23 | -67 |
| trimethylsilyl | 25 | -46 |
| methyl | 27 | -53 |